Loss of hydrogen fluoride: 6 computed examples (gas phase, no zero-point energy; products apart; closed-shell steps only; from a machine-learned potential, ±2 kJ/mol)

(barrier, reaction energy; kJ/mol)
CC[C@H](F)[Si@](O)(CC)CN | C/C=C/[Si](O)(CC)CN.F | 214 | 25
CCSC(C)(F)CO | C=C(CO)SCC.F | 278 | 65
FC1CNSC1 | C1=CSNC1.F | 257 | 61
NCC1C=CC/C1=C/F | C1=CC2CNC=C2C1.F | 200 | 19
CO[C@H](S)[C@@](O)(F)[C@@H](C)P | CO[C@H](S)C(=O)[C@@H](C)P.F | 176 | 41
C/C=C(/F)CS | CC#CCS.F | 301 | 103